[1,3] hydrogen shift: 10 computed examples (gas phase, no zero-point energy; closed-shell steps only; machine-learned potential, ±0.6 kcal/mol)

reaction energy, barrier in kcal/mol
CCCC(=S)P(Cl)OC → CC/C=C(\S)P(Cl)OC: -0.9, 64.0
CN(CC(F)(F)F)C(=O)CCC(=O)O → CN(CC(F)(F)F)C(=O)CC=C(O)O: 21.3, 75.7
C=CCN(C)C(=O)CCF → C=CCN(C)/C(O)=C/CF: 21.8, 59.6
COCCN(C)C(C)=O → C=C([O-])[NH+](C)CCOC: 35.8, 75.4
CSCN(C)C(C)=O → C=C([O-])[NH+](C)CSC: 41.7, 75.6
C=COC(C)(F)C(C)=O → C=COC(C)(F)C(=C)O: 8.6, 70.9
CN(C)C(=O)CF → C[NH+](C)/C([O-])=C/F: 41.5, 70.6
CC1=NCC(N)C=C1 → C=C1C=CC(N)CN1: 3.0, 67.2
CC(=O)CC1=CCCS1(=O)=O → CC(=O)CC1=CCC=S1(=O)O: 44.3, 65.0
NOC1=C=C(N)NN=C1O → N=c1cc(ON)c(O)n[nH]1: -27.4, 32.4